Computed reactions, easiest found (electronic energies, gas phase; relative to the pair in contact; products in contact; closed-shell steps only; machine-learned potential, ±0.6 kcal/mol)

product, reaction energy, barrier (kcal/mol)

Start: O=CC1CN1.O=N[O-]
[NH-]C(C=O)CON=O	28.5	44.5
[NH-]CC(C=O)ON=O	46.6	47.3

---

Start: C=CCC1CN1.CC#[O+]
C=CC/C=[NH+]/CC(C)=O	-66.7	6.7
C=CC/C=[NH+]\CC(C)=O	-64.4	8.4
C=C=[O+][C@@H](C)C[C@@H]1CN1	2.8	16.3  (addition)
C=C=O.C=CC/C=[NH+]\C	-40.7	21.9

---

Start: OC1CN1.[Cl-]
C1=NC1.O.[Cl-]	15.1	57.8  (loss of water)

---

Start: C=C[O-].N#CCC1CN1
C=CO.N#C[CH-]C1CN1	7.2	7.7  (hydrogen transfer between molecules)